Calculated reactions, lowest barriers found (gas phase, electronic energies; products apart; closed-shell steps only; ±0.7 kcal/mol)

From CC(=O)OC(=C=O)CCC(=O)O
- CC(=O)OC1CCC(=O)OC1=O: activation energy 37 kcal/mol, ΔE = -28 kcal/mol
- CC(=O)OC1=CCC(O)OC1=O: activation energy 60 kcal/mol, ΔE = -12 kcal/mol
- CCC(=C=O)OC(C)=O.O=C=O: activation energy 78 kcal/mol, ΔE = -4 kcal/mol
- CC(=O)OC(=C=O)CC=C=O.O: activation energy 81 kcal/mol, ΔE = 39 kcal/mol
- CC(=O)OC(=O)/C=C\CC(=O)O: activation energy 82 kcal/mol, ΔE = -21 kcal/mol
- CC(=O)OC1=C(O)OC(O)=CC1: activation energy 95 kcal/mol, ΔE = 11 kcal/mol

---

From C/C(N)=C1\CCC(O)C1=O
- CC(=N)C1=C(O)C(O)CC1: activation energy 11 kcal/mol, ΔE = 8 kcal/mol
- C/C(N)=C1\CC=CC1=O.O: activation energy 72 kcal/mol, ΔE = 9 kcal/mol
- CC(N)C(=C=O)CCC=O: activation energy 85 kcal/mol, ΔE = 32 kcal/mol
- C/C(N)=C(/C=O)CCC=O: activation energy 91 kcal/mol, ΔE = 15 kcal/mol
- CC/C(C(=O)C=O)=C(\C)N: activation energy 95 kcal/mol, ΔE = 15 kcal/mol

---

From CC(=O)NC(=O)C(=O)P(C)C
- CC(=O)/N=C1\OC1(O)P(C)C: activation energy 47 kcal/mol, ΔE = 44 kcal/mol
- C=C(O)NC(=O)C(=O)P(C)C: activation energy 69 kcal/mol, ΔE = 12 kcal/mol
- C.CP(C)C(=O)C(=O)N=C=O: activation energy 88 kcal/mol, ΔE = 15 kcal/mol

---

From CC(C)(C)CC(=C=O)C(C)(C)C
- CC1(C)CC(=O)C(C(C)(C)C)C1: activation energy 62 kcal/mol, ΔE = -24 kcal/mol
- C.CC(C)=CC(=C=O)C(C)(C)C: activation energy 108 kcal/mol, ΔE = 15 kcal/mol